Loss of fluoromethane, calculated (gas phase, electronic energies; products apart; closed-shell steps only; machine-learned potential)

reaction energy, barrier in kcal/mol
C/N=C(\CCF)C(C)C | C=NC(=C)C(C)C.CF | 25 ± 1 | 85 ± 1
C/N=C(\CCF)C1CCC1 | C=NC(=C)C1CCC1.CF | 26 ± 1 | 85 ± 2
COC1(F)CN1N | CF.NN1CC1=O | 15 ± 1 | 87 ± 1
C/N=C(/C)F | CC#N.CF | 9 ± 1 | 87 ± 1
C/N=C(\F)CP(C)C | CF.CP(C)CC#N | 9 ± 1 | 89 ± 1
C/N=C(\F)CC(F)(F)F | CF.N#CCC(F)(F)F | 13 ± 1 | 90 ± 1